Calculated reactions, lowest barriers found (gas phase, no zero-point energy; reactants and products apart; closed-shell steps only; machine-learned potential)

product, barrier, reaction energy (kcal/mol)

C/C=C(\C)C1(N)CCN1
C/C=C(\C)C(=N)CCN	50 ± 1	-12 ± 1

---

C=C(C)C(Cl)CNS
CC1(C)SNCC1Cl	55 ± 2	-19 ± 1
C=C(C)/C=C/NS.Cl	55 ± 1	11 ± 1
C=C(C)CCl.C=NS	107 ± 1	20 ± 1

---

CC1=CN=C(F)NC1
C=C(C)/C=N\C(=N)F	43 ± 1	17 ± 1
CC1C=NC(F)=NC1	54 ± 1	4 ± 1
CC1=CNC(F)N=C1	61 ± 1	0 ± 1
CC1=CN[C@@]2(F)N[C@@H]12	67 ± 1	26 ± 1
CC1=CN=C=NC1.F	71 ± 1	57 ± 1
C=C1C=NC(F)NC1	76 ± 1	14 ± 1

---

C=C(Cl)ONCC
CC(=O)Cl.CC=N	23 ± 1	-44 ± 1
CCNCC(=O)Cl	30 ± 2	-53 ± 1
CNCCC(=O)Cl	58 ± 1	-53 ± 1
C=C=O.CC(N)Cl	58 ± 1	-34 ± 1

---

C/N=C(\F)N=N.C=CCC1CS1
CN1C[C@@H](C[C@@H]2CS2)NN=C1F	20 ± 1	-43 ± 1
C=N[C@@](F)(N=N)[C@H](C)C[C@H]1CS1	30 ± 1	-24 ± 1
CN1C[C@@H](C[C@H]2CS2)NN=C1F	45 ± 1	-42 ± 1

---

C1=NPCCC1.OCC(O)CS
OCCCS.OP1CCCC=N1	90 ± 1	-23 ± 1